Loss of ketene: 6 computed examples (gas phase, no zero-point energy; products apart; closed-shell steps only; ±1.9 kJ/mol)

(reaction energy, barrier; kJ/mol)
- C=CC(OC(C)=O)OC(=O)CC#CC → C=C=O.C=CC(O)OC(=O)CC#CC: 144, 315
- C=CC(OC(C)=O)OC(=O)CCC(=O)O → C=C=O.C=CC(O)OC(=O)CCC(=O)O: 145, 318
- C=CC(C=C)OC(=O)CC(C)=O → C=C=O.C=CC(C=C)OC(C)=O: 106, 377
- C#CC(C=C)OC(C)=O → C#CC(O)C=C.C=C=O: 162, 315
- C=CCOC(=O)CC(C)=O → C=C=O.C=CCOC(C)=O: 106, 378
- C=C/C=C/OC(C)=O → C=C/C=C/O.C=C=O: 154, 305